Calculated reaction energies (gas phase, electronic energies; relative to separate molecules; products apart, ions in contact; closed-shell steps only; machine-learned potential)

# C=COC.CC(=O)CC(C)Cl

| product | reaction energy (kcal/mol) | kind |
|---|---|---|
| C=C(C[C@@H](C)Cl)O[C@@H](C)OC | -7.5 ± 0.8 | addition |
| C=CCC(Cl)CC(C)=O.CO | -2.6 ± 0.8 |  |
| COCCCC(Cl)CC(C)=O | -18.7 ± 0.8 | addition |

# CCCC1=NC(=S)C1C

| product | reaction energy (kcal/mol) | kind |
|---|---|---|
| C/C=C(\CCC)N=C=S | -20.0 ± 0.7 | ring opening |
| CC=C=S.CCCC#N | 7.2 ± 0.6 | retro-[2+2] cycloaddition |
| C=C.C=C1NC(=S)C1C | 18.5 ± 0.7 | loss of ethylene |
| CC/C=C1/NC(=S)C1C | -8.8 ± 0.6 | [1,3] hydrogen shift |
| CCCC1=NC(S)=C1C | 34.4 ± 0.6 | [1,3] hydrogen shift |

# C[C@@]1(O)C[C@@H](C#CF)O1

| product | reaction energy (kcal/mol) | kind |
|---|---|---|
| CC(=O)CC(O)C#CF | -13.6 ± 0.6 |  |
| CC1(O)CC=C=C(F)O1 | -14.5 ± 0.6 | [1,3] shift of a group |
| C=C(C)O.O=CC#CF | 14.0 ± 0.6 | retro-[2+2] cycloaddition |
| C=CC#CF.CC(=O)O | -10.6 ± 0.6 | retro-[2+2] cycloaddition |

# C=C/C=C/OC.COCCCCl

| product | reaction energy (kcal/mol) | kind |
|---|---|---|
| C/C=C\[C@@H](OC)[C@H](CCl)COC | -17.4 ± 0.8 | addition |
| COC/C=C\CC(Cl)CCOC | -16.2 ± 0.8 | addition |
| CO/C=C/[C@@H](C)[C@@H](Cl)CCOC | -21.1 ± 0.8 | addition |
| C=C[C@@H](COC)[C@@H](CCCl)OC | -16.4 ± 0.8 | addition |

# CC(=O)NC(C)Cl.O

| product | reaction energy (kcal/mol) | kind |
|---|---|---|
| CC(Cl)NC(C)(O)O | 1.0 ± 0.6 | addition |
| CC(=O)O.CC(N)Cl | 0.3 ± 0.6 |  |

# CC1=NOCC(N)O1

| product | reaction energy (kcal/mol) | kind |
|---|---|---|
| CC(=O)NOCC=N | 7.9 ± 0.6 |  |
| C/C(O)=N/OCC=N | 7.7 ± 0.6 |  |
| C=CN.CC(=O)N=O | 42.0 ± 2.1 | retro-[4+2] cycloaddition |
| C/C(O)=N/O/C=C/N | 11.1 ± 0.6 |  |
| CC(=N)OC(N)C=O | -27.7 ± 0.6 |  |

# C=[N+](C)[O-].FC(F)(F)OCCCl

| product | reaction energy (kcal/mol) | kind |
|---|---|---|
| C=[N+](C)OCCCl.[O-]C(F)(F)F | 20.0 ± 0.8 | substitution at carbon |
| CN(CCl)OCCOC(F)(F)F | -13.9 ± 0.8 |  |
| C=COC(F)(F)F.CN(O)CCl | 0.8 ± 0.8 |  |

# C=NNCN.CC(C)OCN

| product | reaction energy (kcal/mol) | kind |
|---|---|---|
| C=NC(C)(C)OCN.NCN | -14.6 ± 0.8 |  |

# C=C(C)CCCl.c1ccoc1

| product | reaction energy (kcal/mol) | kind |
|---|---|---|
| C/C(=C/CCl)CC1CC=CO1 | -7.5 ± 0.8 | addition |
| C/C(=C/CCl)CC1C=COC1 | -4.6 ± 0.8 | addition |
| C=C(CCCl)CC1C=COC1 | -3.0 ± 0.8 | addition |
| C/C(=C/C1C=CCO1)CCCl | -3.2 ± 0.8 | addition |
| C=C(CCCl)CC1C=CCO1 | -2.0 ± 0.8 | addition |

# CCC(C)(Cl)C#CCN

| product | reaction energy (kcal/mol) | kind |
|---|---|---|
| C=C(C#CCN)CC.Cl | 16.9 ± 0.6 | loss of hydrogen chloride |
| C/C=C(\C)C#CCN.Cl | 15.3 ± 0.6 | loss of hydrogen chloride |
| CCC(C)=C=C=CN.Cl | 19.3 ± 0.6 | loss of hydrogen chloride |
| C=C.CC(Cl)=C=CCN | 28.6 ± 0.7 | loss of ethylene |
| CCC(C)(Cl)/C=C1\CN1 | 6.9 ± 0.6 |  |

# C=CCC(O)=S.NC(Cl)C(=O)O

| product | reaction energy (kcal/mol) | kind |
|---|---|---|
| C[C@@H](CC(O)=S)OC(=O)[C@H](N)Cl | -17.6 ± 0.8 | addition |

# CCO/C(=C\O)SCOC

| product | reaction energy (kcal/mol) | kind |
|---|---|---|
| C=C.COCSC(=O)CO | 3.8 ± 0.7 | loss of ethylene |
| C=C.COCS/C(O)=C/O | 16.1 ± 0.7 | loss of ethylene |